Easiest reactions found, calculated (gas phase, no zero-point energy; products apart; closed-shell steps only; from a machine-learned potential)

product, barrier, reaction energy (kcal/mol)

**O=C(F)CCC(=O)CCl**
OC1(CCl)CC=C(F)O1	51.9 ± 0.7	21.3 ± 0.6
OC1(F)CC=C(CCl)O1	55.6 ± 0.6	11.6 ± 0.6
OC1(F)CC/C(=C\Cl)O1	57.4 ± 0.6	11.2 ± 0.6
F.O=C=CCC(=O)CCl	63.3 ± 0.6	34.9 ± 0.6
O=C(F)CC/C(O)=C\Cl	67.1 ± 0.6	12.4 ± 0.6
O=C(F)C/C=C(\O)CCl	74.5 ± 0.6	9.6 ± 0.6
O=C(Cl)CCC(=O)CF	86.0 ± 0.6	10.3 ± 0.6

**COC(=O)C(=O)CCC(=O)c1ccc(C(F)(F)F)cc1**
COC1=C2CCC(=O)[C@]3(C=CC(C(F)(F)F)=C[C@@H]3O2)O1	91.1 ± 1.4	80.2 ± 1.4

**CP(C)C(=O)CCC(=O)P(C)C**
CP(C)C1=CCC(O)(P(C)C)O1	43.7 ± 0.8	7.4 ± 0.8
CCC(=O)P(C)CC(=O)P(C)C	93.7 ± 0.8	2.1 ± 0.8
C=PC.CP(C)C(=O)CCC=O	113.8 ± 0.8	34.1 ± 0.8

**CCC(=O)CCC(=O)C1CC1**
CCC1(O)CC=C(C2CC2)O1	44.3 ± 0.5	10.0 ± 0.4
C/C=C(/O)CCC(=O)C1CC1	71.2 ± 0.5	13.7 ± 0.4
C=C(C)C(=O)CCC(=O)CC	79.5 ± 2.1	-6.5 ± 0.4

**O=C(CO)CCC(=O)c1ccc(F)cc1**
OCC1=CCC(O)(c2ccc(F)cc2)O1	45.2 ± 1.1	13.0 ± 1.1
C=O.O=CCCC(=O)c1ccc(F)cc1	108.4 ± 1.1	27.4 ± 1.1

**CCC(=O)CCC(=O)C(N)=O**
CCC(=O)CCC1(O)OC1=N	50.6 ± 0.8	44.6 ± 0.8
CCC(=O)CCC(=O)C(=N)O	52.7 ± 0.8	14.5 ± 0.8
CCC(=O)C/C=C(/[O-])C(=[NH2+])O	55.8 ± 0.8	32.4 ± 0.8
CCC(=O)C/C=C(\O)C(N)=O	79.0 ± 0.8	6.2 ± 0.8
C=CC(=O)CC.NC(=O)C=O	79.4 ± 0.8	33.0 ± 0.8
CCC(=O)CC.N=C=O.[C-]#[O+]	85.7 ± 0.8	21.6 ± 0.8
CCC(=O)NC(=O)C(=O)CC	94.4 ± 0.8	0.1 ± 0.8

**COC(=O)CCC(=O)[N+](=O)[O-]**
COC(=O)CCC(=O)ON=O	28.3 ± 0.8	-12.5 ± 0.8
COC(=O)CC=C=O.O=NO	41.2 ± 0.8	20.5 ± 0.8

**NC(=O)CCC(=O)CO**
NC1(O)CC=C(CO)O1	44.5 ± 0.6	22.8 ± 0.6
N=C(O)CCC(=O)CO	47.8 ± 0.6	15.6 ± 0.6
O=C1CCC(O)(CO)N1	49.6 ± 0.7	-3.0 ± 0.6
NC1=CCC(O)(CO)O1	50.0 ± 0.6	20.4 ± 0.6
N=C1CCC(O)(CO)O1	53.4 ± 0.6	13.5 ± 0.6
N/C(O)=C\CC(=O)CO	69.2 ± 0.6	25.4 ± 0.6
NC(=O)C/C=C(\O)CO	70.3 ± 0.6	11.5 ± 0.6
CCC(=O)CO.N=C=O	88.2 ± 0.6	17.6 ± 0.6
C=O.NC(=O)CCC=O	108.2 ± 0.6	26.9 ± 0.6